Lowest calculated barriers found (electronic energies, gas phase; products apart)

reaction, barrier, reaction energy (kcal/mol)
C=CCC(C)(O)C=O >> C=CC.CC(=O)C=O  43 ± 1  16 ± 1
C=CCC(C)(O)C=O >> C=C(O)C=O.C=CC  51 ± 1  18 ± 1
C=CCC(C)(O)C=O >> C=CC[C@@]1(C)O[C@@H]1O  57 ± 1  17 ± 1
C=CCC(C)(O)C=O >> C=CCC(C)=O.[C-]#[O+].[H][H]  68 ± 1  25 ± 1
C=CCC(C)(O)C=O >> C[C@@H]1C[C@](C)(C=O)O1  68 ± 1  7 ± 1
C=CCC(C)(O)C=O >> C=CCC(=C)C=O.O  72 ± 1  14 ± 1
C=CCC(C)(O)C=O >> C=CC.CC(O)=C=O  78 ± 2  37 ± 1
C=CCC(C)(O)C=O >> C.C=CCC(=O)C=O  95 ± 1  15 ± 1
C=CC/C(O)=C/C(O)O >> C=CCC(=O)/C=C/O.O  29 ± 1  8 ± 1
C=CC/C(O)=C/C(O)O >> C=CC.O=C=CC(O)O  48 ± 1  23 ± 1
C=CC/C(O)=C/C(O)O >> C=CC/C(O)=C/C=O.O  51 ± 1  0 ± 1
C=CC/C(O)=C/C(O)O >> O=C1CCCC1C(O)O  70 ± 2  -26 ± 1
C=CC/C(O)=C/C(O)O >> C=CCC(=C)O.O=CO  76 ± 1  5 ± 1